Computed reactions, easiest found (electronic energies, gas phase; reactants and products apart; closed-shell steps only; ±0.03 eV)

**C=C(Br)CCC.C=C/C=C(/C)S**

| product | barrier (eV) | reaction energy (eV) |
|---|---|---|
| C=C[C@H](C[C@H](Br)CCC)C(C)=S | 1.16 | -0.78 |
| C=C[C@H](C(C)=S)[C@@](C)(Br)CCC | 1.41 | -0.86 |
| C=C[C@H](C(=C)S)[C@@](C)(Br)CCC | 1.83 | -0.70 |

---

**CNNBC=O.NC1=CNS1**

| product | barrier (eV) | reaction energy (eV) |
|---|---|---|
| CNNB(C=O)C1(N)CNS1 | 1.10 | -1.36 |
| CNNBCOC1(N)C=NS1 | 1.32 | -0.80 |

---

**NCC[C@]1(O)NC[C@H]1N(N)S**

| product | barrier (eV) | reaction energy (eV) |
|---|---|---|
| NCCC(=O)C(CN)N(N)S | 1.58 | -0.67 |

---

**C#C/C(Br)=C(\C)OC=C**

| product | barrier (eV) | reaction energy (eV) |
|---|---|---|
| C#C.C#CC(Br)C(C)=O | 2.66 | 1.00 |
| C#C.C#C/C(Br)=C(\C)O | 3.49 | 1.06 |
| C#CC(Br)=C=C.C=CO | 3.65 | 1.42 |